Calculated reactions, lowest barriers found (gas phase, no zero-point energy; reactants and products apart; closed-shell steps only; from a machine-learned potential)

reaction, reaction energy, barrier (kcal/mol)
CO[C@H](O[C@@H](C)N)[C@H](C)O>>CC=O.CO[C@H](N)[C@H](C)O,9.0 ± 0.7,74.0 ± 0.7
CO[C@H](O[C@@H](C)N)[C@H](C)O>>C=CO[C@@H](OC)[C@H](C)O.N,19.4 ± 0.7,75.5 ± 0.7
CO[C@H](O[C@@H](C)N)[C@H](C)O>>C.CO[C@H](OC=N)[C@H](C)O,11.7 ± 0.7,88.9 ± 0.7
CO[C@H](O[C@@H](C)N)[C@H](C)O>>C.CO[C@@H](C=O)O[C@@H](C)N,15.8 ± 0.7,92.4 ± 0.7
C=C(C)[C@H]1C=NN[C@@H]1F>>C=C(C)C1C=NN=C1.F,14.4 ± 0.6,46.4 ± 0.6
C=C(C)[C@H]1C=NN[C@@H]1F>>C=C(C)/C=C/[N-]/[NH+]=C/F,45.2 ± 0.6,66.8 ± 0.7
C=CC(C=N)(NC)C(C)C>>CNC1(C(C)C)C=NCC1,-18.3 ± 0.7,88.2 ± 0.7
N#CCC(F)CO>>F.N#C/C=C\CO,14.8 ± 0.5,58.7 ± 0.5
N#CCC(F)CO>>N=C1CC(F)CO1,-2.9 ± 0.5,65.1 ± 0.5
N#CCC(F)CO>>F.N#CC/C=C/O,11.9 ± 0.5,67.8 ± 0.5
N#CCC(F)CO>>N=C=CC(F)CO,28.4 ± 0.5,73.0 ± 0.5
N#CCC(F)CO>>C=C=N.O/C=C/F,54.8 ± 0.5,79.0 ± 0.5
N#CCC(F)CO>>C=C(F)CC#N.O,12.8 ± 0.5,79.2 ± 0.5
N#CCC(F)CO>>C=C=N.O/C=C\F,50.5 ± 0.5,81.4 ± 0.5
N#CCC(F)CO>>N#CCC(F)C=O.[H][H],30.4 ± 0.5,94.3 ± 0.5
N#CCC(F)CO>>C=O.N#CCCF,22.9 ± 0.5,103.0 ± 0.5
C=[B-]1C[O+]=C1C.SC1=C(Cl)CC1>>C=[B-]1CO[C@]1(C)[C@@]1(Cl)CCC1=[SH+],14.6 ± 2.2,17.7 ± 2.2
CC(F)S>>CC=S.F,12.5 ± 0.3,47.2 ± 0.3
CC(F)S>>C=CS.F,15.2 ± 0.3,59.0 ± 0.3
CC(F)S>>C=CF.S,23.8 ± 0.3,71.3 ± 0.3
CC(F)S>>CC(F)=S.[H][H],27.3 ± 0.3,83.8 ± 0.3
CC(F)S>>C.FC=S,18.6 ± 0.3,93.3 ± 2.0
CC(F)S>>FCCS,2.8 ± 0.3,100.7 ± 0.3
CCN1C=CN(C)C1(C)C>>C=C.CN1C=CNC1(C)C,21.2 ± 0.7,71.9 ± 0.7
COC1=NOC1.NCC#CBr>>COC1(C(Br)=C=CN)CON1,-23.4 ± 0.8,31.4 ± 0.8